Easiest calculated reactions found for CCC#N, by partner (electronic energies, gas phase; relative to the pair in contact; products in contact; machine-learned potential, ±0.4 kcal/mol)

| partner | products | barrier (kcal/mol) | reaction energy (kcal/mol) |
|---|---|---|---|
| hydroxide | C[CH-]C#N.O | 0.7 | -5.1 |
| methoxide | CO.C[CH-]C#N | 1.4 | -1.9 |
| dihydrogen phosphate | CCC(=N)OP(=O)([O-])O | 25.1 | 2.7 |
| acetylium | CC=C=NC(C)=[OH+] | 39.5 | 13.8 |
| chloride | CCCl.[C-]#N | 51.3 | 36.9 |
| bromide | CCBr.[C-]#N | 54.4 | 47.3 |